Computed reactions, easiest found (gas phase, electronic energies; reactants and products apart; machine-learned potential)

Reactions of C=NC(CO)C(C)=C=C=O
→ CC#CC(=O)C/N=C/CO: activation energy 29 ± 1 kcal/mol; ΔE -7 ± 1 kcal/mol  ([3,3] sigmatropic shift)
→ C#N.C/C(C=C=O)=C\CO: activation energy 39 ± 1 kcal/mol; ΔE -10 ± 1 kcal/mol  (loss of hydrogen cyanide)
→ C=C1C(=C=O)CNC1CO: activation energy 48 ± 1 kcal/mol; ΔE -26 ± 1 kcal/mol
→ CC(=C=C=O)C1COCN1: activation energy 58 ± 1 kcal/mol; ΔE -8 ± 1 kcal/mol
→ C=N/C(CO)=C(\C)C=C=O: activation energy 61 ± 1 kcal/mol; ΔE -16 ± 1 kcal/mol  ([1,3] hydrogen shift)
→ C/N=C/CO.C=C=C=C=O: activation energy 64 ± 1 kcal/mol; ΔE 26 ± 1 kcal/mol


Reactions of NCC(=O)C(O)F
→ NC[C@@]1(O)O[C@@H]1F: activation energy 46 ± 1 kcal/mol; ΔE 19 ± 1 kcal/mol
→ F.NCC(=O)C=O: activation energy 53 ± 1 kcal/mol; ΔE 14 ± 1 kcal/mol  (loss of hydrogen fluoride)
→ NCC(O)C(=O)F: activation energy 55 ± 1 kcal/mol; ΔE -8 ± 1 kcal/mol
→ O[C@@H](F)[C@@]1(O)CN1: activation energy 59 ± 1 kcal/mol; ΔE 19 ± 1 kcal/mol
→ N/C=C(/O)C(O)F: activation energy 68 ± 1 kcal/mol; ΔE 9 ± 1 kcal/mol  ([1,3] hydrogen shift)
→ NC/C(O)=C(/O)F: activation energy 79 ± 1 kcal/mol; ΔE 12 ± 1 kcal/mol  ([1,3] hydrogen shift)
→ NCC=O.O=CF: activation energy 91 ± 1 kcal/mol; ΔE 12 ± 1 kcal/mol


Reactions of C#CC(=S)N=C.C=C1C=CC1=O
→ C#CC1=NCC2(C=CC2=O)CS1: activation energy 12 ± 1 kcal/mol; ΔE -45 ± 1 kcal/mol  ([4+2] cycloaddition)
→ C=NC(=S)C1=CCC2=CC1C2=O: activation energy 23 ± 1 kcal/mol; ΔE -18 ± 1 kcal/mol  ([4+2] cycloaddition)
→ C#CC(=S)/N=C\C1C=C(C)C1=O: activation energy 60 ± 1 kcal/mol; ΔE -32 ± 1 kcal/mol  (addition)


Reactions of CCN(O/C(N)=N/C)C(C)Br
→ C/C=N/C(C)Br.CNC(N)=O: activation energy 34 ± 1 kcal/mol; ΔE -41 ± 1 kcal/mol
→ CCN(C(C)Br)N(C)C(N)=O: activation energy 41 ± 2 kcal/mol; ΔE -31 ± 1 kcal/mol  ([1,3] shift of a group)